[R]C(N)(O)CC1CC1: calculated barriers against R (gas phase, electronic energies; products apart; closed-shell steps only; lowest routes found; ±0.7 kcal/mol)

R = aminomethyl: NCC(N)(O)CC1CC1 → CC1CC1.NCC(N)=O

R,barrier / kcal/mol,reaction energy / kcal/mol
2-thienyl,77.4,-2.9
phenoxy,79.5,-6.3
H,80.3,0.1
aminomethyl,80.4,-0.4
hydroxymethyl,82.3,-0.1